Computed activation energies (gas phase, no zero-point energy; closed-shell steps only; machine-learned potential, ±0.02 eV)

Start: CNCC1(O)CC1
1. CCC(=O)CNC; barrier 3.08 eV
2. CNCC1=CC1.O; barrier 3.74 eV
3. CNC.O=C1CC1; barrier 4.61 eV